Easiest reactions found, calculated (gas phase, electronic energies; products apart; ±3 kJ/mol)

Reactions of CN[C@@](C)(Cl)[C@@](C)(F)Br

| product | barrier (kJ/mol) | reaction energy (kJ/mol) | kind |
|---|---|---|---|
| C/N=C(\C)C(C)(F)Br.Cl | 115 | +56 | loss of hydrogen chloride |
| Br.C=C(F)C(C)(Cl)NC | 247 | +91 | loss of hydrogen bromide |
| C=C(Br)C(C)(Cl)NC.F | 301 | +74 | loss of hydrogen fluoride |
| C=C(Cl)C(C)(F)Br.CN | 330 | +112 | loss of methylamine |